Easiest reactions found, calculated (gas phase, electronic energies; relative to separate molecules; products apart, ions in contact)

CC(=O)CC(C)(O)S
* CC(=O)CC(C)=S.O, ΔE = 12.4 ± 0.6 kcal/mol, barrier 41.0 ± 0.6 kcal/mol
* CC(=O)CC(C)=O.S, ΔE = 9.4 ± 0.6 kcal/mol, barrier 48.0 ± 0.6 kcal/mol
* C=C(O)CC(C)(O)S, ΔE = 9.5 ± 0.6 kcal/mol, barrier 71.6 ± 0.6 kcal/mol
* C=C(S)CC(C)=O.O, ΔE = 16.5 ± 0.6 kcal/mol, barrier 73.3 ± 0.6 kcal/mol
* CC(C)=O.CC(O)=S, ΔE = 7.8 ± 0.6 kcal/mol, barrier 74.6 ± 0.6 kcal/mol
C=CC(N)(Br)OC
* C=CC(=[NH2+])OC.[Br-], ΔE = -1.4 ± 0.5 kcal/mol, barrier 7.8 ± 0.6 kcal/mol
* CO[C@]1(N)C[C@@H]1Br, ΔE = 15.2 ± 0.5 kcal/mol, barrier 42.7 ± 0.5 kcal/mol
* C/C=C(/N)Br.C=O, ΔE = 14.9 ± 0.5 kcal/mol, barrier 51.0 ± 0.5 kcal/mol
* C=CC(=N)Br.CO, ΔE = 13.8 ± 0.5 kcal/mol, barrier 60.8 ± 0.5 kcal/mol
* C=C=C(N)Br.CO, ΔE = 38.1 ± 0.5 kcal/mol, barrier 76.9 ± 0.5 kcal/mol
C#C/N=C/SC.N=NCC1CC1
* C=C(/N=C/SC)N/N=C\C1CC1, ΔE = -46.6 ± 0.8 kcal/mol, barrier 29.2 ± 0.8 kcal/mol
* C#C[N-]CSC.N#[N+]CC1CC1, ΔE = 25.9 ± 2.2 kcal/mol, barrier 37.5 ± 2.2 kcal/mol
* C=C=N[C@H](SC)[C@H]1C[C@@H]1CN=N, ΔE = -29.0 ± 0.8 kcal/mol, barrier 60.9 ± 2.2 kcal/mol